Lowest calculated barriers found (gas phase, no zero-point energy; products apart; closed-shell steps only)

product, reaction energy, barrier (eV)

**N[C@]1(O)C[C@@H](O)CO1**
NC(=O)CC(O)CO	-0.48 ± 0.02	1.37 ± 0.02
N.O=C1CC(O)CO1	+0.03 ± 0.02	1.67 ± 0.02  (loss of ammonia)
N=C(O)CC(O)CO	+0.13 ± 0.02	1.84 ± 0.02
N=C1CC(O)CO1.O	+0.46 ± 0.02	2.32 ± 0.02  (loss of water)
NC1(O)CC=CO1.O	+0.53 ± 0.02	3.27 ± 0.02  (loss of water)

**C=C/C=C(\C)OOC=C**
C=CC(CC=O)C(C)=O	-3.63 ± 0.02	0.26 ± 0.02  ([3,3] sigmatropic shift)

**C/C=C(\C#CC=C=O)CC**
CCC1=C=C=CC(=O)C1C	+1.00 ± 0.02	2.42 ± 0.02  (ring closure (ring of 6))
C/C=C1\C=C=CC(=O)CC1	-0.35 ± 0.02	3.75 ± 0.02
CCC1=CCC(=O)C=C=C1	-0.35 ± 0.02	3.77 ± 0.02

**C=C1CC1Cl**
C=CC(=C)Cl	-0.98 ± 0.02	2.38 ± 0.02
ClCC1=CC1	+0.54 ± 0.02	2.82 ± 0.02  ([1,3] shift of a group)
C=C1C=C1.Cl	+1.46 ± 0.02	3.15 ± 0.02  (loss of hydrogen chloride)
C=C/C=C/Cl	-0.95 ± 0.02	3.21 ± 0.02
Cl[C@@]12C[C@@H]1C2	+0.33 ± 0.02	3.22 ± 0.09
C=C=C(C)Cl	-0.37 ± 0.02	3.35 ± 0.02
C=C/C=C\Cl	-0.96 ± 0.02	3.44 ± 0.02

**C=CC(O)(CO)CO**
C/C=C(/O)CO.C=O	+0.79 ± 0.01	2.26 ± 0.01  (loss of formaldehyde)
OCC1(O)CCOC1	-0.42 ± 0.02	3.16 ± 0.01
C=C/C(=C\O)CO.O	+0.39 ± 0.01	3.21 ± 0.02  (loss of water)
C=C=C(CO)CO.O	+1.21 ± 0.01	3.31 ± 0.01  (loss of water)
C=CC(=O)CCO.O	-0.14 ± 0.01	3.55 ± 0.01  (loss of water)
C=C.O=C(CO)CO	+0.54 ± 0.01	3.68 ± 0.02  (loss of ethylene)
C=CC(=O)CO.CO	+0.54 ± 0.01	4.16 ± 0.02  (loss of methanol)
C=CC(O)(C=O)CO.[H][H]	+1.13 ± 0.01	4.17 ± 0.01  (loss of hydrogen)

**OC1CC1=C=C=C(F)Cl**
O=CCC#C/C=C(\F)Cl	-1.73 ± 0.03	1.06 ± 0.03

**CC/C=C(/C)C#N**
C/C=C/C(C)=C=N	+1.09 ± 0.02	2.78 ± 0.02  ([1,5] hydrogen shift)
C/C=C\C(C)=C=N	+1.21 ± 0.02	2.95 ± 0.02  ([1,5] hydrogen shift)
C=C(C#N)CCC	+0.14 ± 0.02	3.63 ± 0.02  ([1,3] hydrogen shift)
C/C=C/C(C)C#N	+0.13 ± 0.02	3.74 ± 0.02  ([1,3] hydrogen shift)
CC(=C=N)C1CC1	+1.57 ± 0.02	3.84 ± 0.09
CC1=CCCC1=N	-0.13 ± 0.02	4.05 ± 0.02
CC1=CC(C)C1=N	+0.99 ± 0.02	4.46 ± 0.02

**CN(N)C([SiH3])OC(N)=O**
CN(N)C([SiH3])OC(=N)O	+0.89 ± 0.03	2.25 ± 0.03  ([1,3] hydrogen shift)
CN(N)[C@H]1O[C@H](N)O[SiH2]1	-0.42 ± 0.03	2.25 ± 0.03
CN(N)C(O)[SiH3].N=C=O	+1.06 ± 0.03	2.55 ± 0.03  (loss of isocyanic acid)
CN1NC(=O)OC1[SiH3].N	+0.60 ± 0.03	2.56 ± 0.03  (loss of ammonia)
CN(N)C(OC=O)[SiH2]N	-0.25 ± 0.03	2.58 ± 0.03
C/N=C(/[SiH3])OC(N)=O.N	-0.60 ± 0.03	2.64 ± 0.03  (loss of ammonia)
C=NC([SiH3])OC(N)=O.N	-0.26 ± 0.03	3.04 ± 0.03  (loss of ammonia)